Calculated reaction path (gas phase, electronic energies; ±0.03 eV)

CC#CC(C)CC(N)=S → C=C(N)SC(C)=C=CC ([3,3] sigmatropic shift)

Start (Å)
C -1.093 -2.042 2.618
C -0.277 -1.214 1.736
C 0.380 -0.510 1.010
C 1.129 0.344 0.087
C 1.571 -0.446 -1.146
C 0.346 1.634 -0.253
C -1.017 1.409 -0.859
N -1.013 1.105 -2.170
S -2.407 1.525 0.009
H -1.825 -2.606 2.043
H -0.476 -2.746 3.171
H -1.630 -1.421 3.332
H 2.031 0.687 0.600
H 2.239 -1.252 -0.851
H 0.716 -0.891 -1.652
H 2.105 0.200 -1.845
H 0.207 2.207 0.659
H 0.956 2.224 -0.943
H -0.162 1.055 -2.697
H -1.890 0.940 -2.631

Saddle point (Å), 1.59 eV above the start
C -1.696 -1.499 2.195
C -0.762 -0.692 1.370
C 0.473 -0.630 1.074
C 1.408 0.052 0.328
C 1.967 -0.593 -0.919
C 0.440 1.705 -0.370
C -0.804 1.211 -0.749
N -0.999 0.703 -2.025
S -1.887 0.782 0.481
H -2.427 -2.004 1.565
H -1.141 -2.241 2.763
H -2.239 -0.860 2.890
H 2.125 0.640 0.894
H 2.608 -1.434 -0.655
H 1.158 -0.960 -1.548
H 2.564 0.118 -1.489
H 0.469 2.284 0.541
H 1.157 1.979 -1.137
H -0.581 1.232 -2.773
H -1.943 0.415 -2.217

Product (Å), +0.68 eV from the start
C -1.704 -1.357 1.989
C -0.869 -0.420 1.163
C 0.393 -0.594 0.872
C 1.640 -0.740 0.503
C 2.066 -1.405 -0.774
C -0.149 2.833 -0.541
C -0.750 1.644 -0.676
N -0.643 0.815 -1.793
S -1.771 1.025 0.624
H -2.499 -1.793 1.384
H -1.084 -2.154 2.392
H -2.172 -0.824 2.817
H 2.421 -0.353 1.149
H 2.708 -2.263 -0.571
H 1.201 -1.734 -1.344
H 2.637 -0.708 -1.388
H -0.191 3.359 0.397
H 0.395 3.274 -1.365
H -0.243 1.270 -2.599
H -1.497 0.329 -2.016

Bond lengths, start to saddle to product (Å; atoms in order): C4–C6 1.55, 2.04, 4.13; C2–S9 3.88, 2.06, 1.79